Computed reactions, easiest found (gas phase, electronic energies; closed-shell steps only; ±0.02 eV)

CN(C)C1CN[SiH2]1
* CN(C)C(=[SiH2])CN, barrier 3.18 eV; ΔE = 1.35 eV